Isomers by computed energy, kcal/mol (electronic energies, gas phase; best shapes found; from a machine-learned potential, ±0.5 kcal/mol)

C[C@H]1CON(N)[C@@]1(C)O < C[C@@H](CO)[C@@](C)(N)N=O < C[C@H]1CON(O)[C@]1(C)N < C=C(C)C(C)(N)N(O)O
0.0, 2.4, 10.3, 22.2

CCNC=O < CC/N=C/O < CCOC=N
0.0, 11.7, 15.0

O=C1C=CC(CCO)=CC1 < O=C1CC=C2CCOC1C2 < OC1=CC=C2CCOC1C2 < C=CC(=C)CCOC=C=O
0.0, 16.6, 29.6, 49.2

C=C1C(=C)[C@]2(C)CC[C@H]1C2 < C=C[C@@]1(C)[C@H]2C(C)=CC[C@H]21 < CC#CCC1(C)C=CCC1 ≈ C=C=C(C)C1C=C(C)CC1 < C#C[C@]1(C)[C@@H]2[C@@H](C)CC[C@@H]21
0.0, 18.1, 24.1, 24.1, 34.5

C[C@H](Cl)[C@H](C#N)CO < CC(C#N)COCCl < COCC(C#N)CCl < [C-]#[N+]CC(CCl)OC < COCC(=C=N)CCl
0.0, 6.6, 11.6, 32.7, 36.5

CCCOS(=O)(=O)[O-] < O=S1([O-])(O)CCCO1 < CC1COS1(=O)([O-])O
0.0, 56.4, 57.7